[1,3] hydrogen shift, calculated reaction energy and barrier (gas phase, no zero-point energy; closed-shell steps only; from a machine-learned potential, ±0.6 kcal/mol)

(reaction energy, barrier; kcal/mol)
NC(S)N1CCCP1>>[NH3+]C([S-])N1CCCP1  18  32
CS(=O)COC(=O)OCCF>>[CH2-][S+](O)COC(=O)OCCF  27  51
CNCNC(=O)N(C)C>>CNC/N=C(/O)N(C)C  21  51
C=CCOC(=O)OCS(C)(=O)=O>>C=CCOC(=O)OCS(=C)(=O)O  47  64
CCSC(=C=NC)CC=O>>CCSC(=C=NC)/C=C\O  2  74
CC(C)O/C(C#CCl)=C/CN>>CC(C)O/C(C#CCl)=[C-]/C[NH3+]  61  65
C=NNC(=C)OC>>C=N[N-]C(=C)[OH+]C  52  54
C=CNC(=O)C(F)=C=O>>C=C/N=C(/O)C(F)=C=O  16  50
CC1=C=C(C)C(S)[SiH2]N1>>CC1=CC(C)=N[SiH2]C1S  -33  69
CS(=O)COC(=O)OCC1CC1>>[CH2-][S+](O)COC(=O)OCC1CC1  27  52
CC(CO)NC=O>>CC(CO)/N=C/O  12  49
C/C=C(\N)NC>>C/C=C(\[NH-])[NH2+]C  39  50
O=C(OCCCO)OC[N+](=O)[O-]>>O=C(O/C=[N+](\[O-])O)OCCCO  19  68
C=C1NCOCN1C>>CC1=NCOCN1C  -13  50
C=C=NC(O)=C=C(C)F>>C=C=NC(=O)/C=C(\C)F  -33  37